Hydrogen shift, carried by another molecule: 4 computed examples (electronic energies, gas phase; reactants and products apart; from a machine-learned potential, ±3 kJ/mol)

barrier, reaction energy in kJ/mol
ClC1=NN[SiH2]1.NNC1C=C1>>ClC1N=N[SiH2]1.NNC1C=C1  138  +56
ClCC1=NCC1.N#CC1CP1O>>ClCC1=NCC1.N=C=C1CP1O  190  +129
C=C(Cl)/C=C/C.N#CN1NC(=O)S1>>C=C(Cl)/C=C/C.N#CN1N=C(O)S1  205  +49
CC1C=NSC1.N/C=N\CN>>CC1C=NSC1.N=CNCN  212  -2